Computed reactions, easiest found (gas phase, no zero-point energy; reactants and products apart)

# C=C=C=C(C)OC(C)C
- C=CC#CC.CC(C)=O: barrier 46.7 ± 0.4 kcal/mol   reaction energy -2.5 ± 0.4 kcal/mol  (loss of acetone)
- C=C=CC(C)=O.C=CC: barrier 49.3 ± 0.4 kcal/mol   reaction energy +0.5 ± 0.4 kcal/mol  (loss of propene)
- C=C(C#CC)OC(C)C: barrier 63.3 ± 0.4 kcal/mol   reaction energy -5.8 ± 0.4 kcal/mol  ([1,5] hydrogen shift)
- C=CC1=C(C)OC(C)C1: barrier 82.2 ± 2.0 kcal/mol   reaction energy -40.9 ± 0.4 kcal/mol


# O=c1c2ssc1=C(F)CC=2
- O=C1C(=S)[C@H]2C[C@@]2(F)C1=S: barrier 2.5 ± 2.1 kcal/mol   reaction energy -30.5 ± 0.8 kcal/mol  ([3,3] sigmatropic shift)
- O=C1[C@]23SS[C@@]12CC=C3F: barrier 50.4 ± 0.7 kcal/mol   reaction energy -7.7 ± 0.7 kcal/mol


# CC1=C([SiH3])B1.CN(C)CCl
- C/C=C(\[SiH3])BCN(C)CCl: barrier 43.9 ± 0.7 kcal/mol   reaction energy -22.5 ± 0.7 kcal/mol
- CC1=[BH-][N+](C)(CCl)CC1[SiH3]: barrier 61.9 ± 0.7 kcal/mol   reaction energy -25.7 ± 0.7 kcal/mol


# CC1=C(F)[C@H](C)[C@]1(S)Cl
- CC1=C(F)C(C)C1=S.Cl: barrier 34.8 ± 0.6 kcal/mol   reaction energy +8.2 ± 0.6 kcal/mol  (loss of hydrogen chloride)
- C/C=C(F)\C(C)=C(/S)Cl: barrier 38.3 ± 0.7 kcal/mol   reaction energy -2.9 ± 0.6 kcal/mol  (ring opening)
- C[C@H]1[C@@H](F)[C@]2(C)S[C@]12Cl: barrier 63.0 ± 0.6 kcal/mol   reaction energy -1.5 ± 0.6 kcal/mol
- CC/C(F)=C(/C)C(=S)Cl: barrier 67.0 ± 0.6 kcal/mol   reaction energy -8.1 ± 0.6 kcal/mol
- CC1=C(F)C(C)=C1Cl.S: barrier 71.9 ± 0.6 kcal/mol   reaction energy +57.5 ± 0.6 kcal/mol  (loss of hydrogen sulfide)